Calculated reaction energies (gas phase, electronic energies; products apart; closed-shell steps only; ±0.02 eV)

Reactions of O[C@@]12CC[C@@H](CC1)C2

| product | reaction energy (eV) |
|---|---|
| CC1CCC(=O)CC1 | -0.28 |
| CCC1CCC(=O)C1 | -0.13 |
| C1=C2CCC(C1)C2.O | 2.90 |
| CC1CC=C(O)CC1 | 0.13 |

Reactions of C=CC(C)(N)[SiH3]

| product | reaction energy (eV) |
|---|---|
| C[C@H]1[SiH2][C@]1(C)N | 0.36 |
| C=CC(C)([NH3+])[SiH2-] | 1.89 |
| C=CC(=C)[SiH3].N | 0.44 |
| C=CC1(C)N[SiH2]1.[H][H] | 1.37 |

Reactions of CCCC(F)(F)C(N)=O

| product | reaction energy (eV) |
|---|---|
| CCCC(F)(F)C(=N)O | 0.56 |
| CCCC1(F)OC1=N.F | 2.31 |
| C[C@H]1CC(F)(F)[C@@]1(N)O | 1.04 |
| C[C@H]1CC(F)(F)[C@@H](N)O1 | 0.64 |

Reactions of CCC1(C#CCl)CN1

| product | reaction energy (eV) |
|---|---|
| CCC12[C-]=C(Cl)[NH+]1C2 | 2.34 |
| CCC12CN1/C2=C/Cl | 0.15 |

Reactions of C=C=C1OCC/C1=C(\C)O

| product | reaction energy (eV) |
|---|---|
| Cc1oc(C)c2c1CCO2 | -1.15 |
| C=CC1=C(C(=C)O)CCO1 | -0.69 |
| C=C=C=C(CCO)C(C)=O | 0.32 |

Reactions of C=C(O)C(=O)C(O)(O)F

| product | reaction energy (eV) |
|---|---|
| C=C(O)C(=O)C(=O)O.F | 0.27 |
| C=C(O)[C@]1(O)O[C@@]1(O)F | 1.11 |
| C=C(O)C(=O)C(=O)F.O | 0.49 |
| C[C@]1(O)O[C@](O)(F)C1=O | 0.46 |
| OC1=C(C(O)(O)F)OC1 | 1.61 |
| C=C(O)C=O.O=C(O)F | 0.13 |